Loss of hydrogen chloride, calculated barrier and reaction energy (electronic energies, gas phase; products apart; closed-shell steps only)

barrier, reaction energy in kcal/mol
C[C@H]1OC(=N)[C@H](O)[C@H]1Cl → CC1C=C(O)C(=N)O1.Cl: 59.2 ± 0.6, 6.2 ± 0.6
C=C1CC(Cl)CNN1C → C=C1CC=CNN1C.Cl: 60.9 ± 0.6, 16.9 ± 0.6
NC1(Cl)CCC(=S)C1=O → Cl.NC1=CCC(=S)C1=O: 31.8 ± 0.7, 10.5 ± 0.6
CC[C@](Cl)(CON)[C@H](C)N → CC/C(=C/ON)C(C)N.Cl: 45.6 ± 0.7, 20.7 ± 0.7
CCS/C=C\Cl → C1=CSCC1.Cl: 85.6 ± 0.4, -2.0 ± 0.4
CCN(N)C(C)C(Cl)=C=O → CCN(N)C(C)=C=C=O.Cl: 59.8 ± 2.1, 4.3 ± 0.7
CC[C@](Cl)(CON)[C@H](C)N → CC/C(CON)=C(/C)N.Cl: 56.3 ± 0.7, 14.0 ± 0.7
CC(C)/N=C(\C(=N)Cl)C(C)O → CC(C)/N=C(\C#N)C(C)O.Cl: 41.2 ± 0.8, 2.5 ± 0.8
OC1(Cl)CCNC1 → Cl.O=C1CCNC1: 32.9 ± 0.5, 7.7 ± 0.5
CC(Cl)(ON)C(=N)O → C=C(ON)C(=N)O.Cl: 51.4 ± 0.6, 17.9 ± 0.6
CC(Cl)/C(C=C(N)N)=C\C=O → C/C=C(/C=C=O)C=C(N)N.Cl: 54.6 ± 0.8, 18.0 ± 0.8
CC[C@](C)(Cl)[C@H](CO)NC → C/C=C(/C)C(CO)NC.Cl: 52.6 ± 0.7, 20.9 ± 0.7